Computed reactions and their energies (electronic energies, gas phase; products apart; machine-learned potential, ±0.018 eV)

CC[C@]([C@H](C)P)([NH2:1])[SH:2]>>CC[C@]([C@H](C)P)([NH3+:1])[S-:2]
broken S2-H3; formed N1-H3
ΔE +0.79 eV

CC[C@:1]([C@H](C)[PH2:4])([NH2:2])[SH:3]>>CC[C:1](C(C)[PH2:4])=[NH:2].[SH2:3]
broken C1-S3, N2-H5, P4-H6; formed S3-H6, P4-H5
ΔE +0.55 eV

CC[C@:1](N)([SH:2])[C@H:3](C)P>>CC[C:1](N)=[S:2].C[CH2:3]P
broken C1-C3, S2-H4; formed C3-H4
ΔE +0.13 eV

CC[C@](N)(S)[C@H:1]([CH3:2])[PH2:3]>>CCC(N)(S)[CH:1]=[CH2:2].[PH3:3]
broken C1-P3, C2-H4; formed P3-H4
ΔE +1.05 eV

C[NH:1][CH:2](N)[NH2:3]>>C[NH2:1].N[CH:2]=[NH:3]
broken N1-C2, N3-H4; formed N1-H4
ΔE +0.42 eV

CN[CH:1]([NH2:2])[NH2:3]>>CN[CH:1]=[NH:2].[NH3:3]
broken C1-N3, N2-H4; formed N3-H4
ΔE +0.20 eV

C[NH:1][CH:2](N)[NH2:3]>>C/[N:1]=[CH:2]/N.[NH3:3]
broken N1-H4, C2-N3; formed N3-H4
ΔE +0.22 eV

C[NH:1][CH:2](N)N>>C[N:1]=[C:2](N)N.[H:3][H:4]
broken N1-H3, C2-H4; formed H3-H4
ΔE +0.65 eV

NC1=N[CH2:1][C:2]1=O>>NC(N=[CH2:1])=[C:2]=O
broken C1-C2
ΔE +0.70 eV

N[C:1]1=[N:2][CH2:3][C:4]1=O>>N[C:1]#[N:2].O=[C:4]=[CH2:3]
broken C1-C4, N2-C3
ΔE +0.45 eV

C1[N:2]=C([NH2:1])[C:3]1=[O:4]>>C1[N:2]2C(=[NH:1])[C:3]12[OH:4]
broken N1-H5; formed N2-C3, O4-H5
ΔE +1.72 eV

O=C1C[N:2]=C1[NH2:1]>>O=C1C[NH:2]C1=[NH:1]
broken N1-H3; formed N2-H3
ΔE +0.10 eV

N[C:1]1=[N:2][CH2:3][C:4]1=[O:5]>>N[C:1]#[N:2].[CH2:3]1[C:4][O:5]1
broken C1-C4, N2-C3; formed C3-O5
ΔE +3.13 eV

O=[C:3]1CN=[C:2]1[NH2:1]>>O=[CH:3]CN=[C:2]=[NH:1]
broken N1-H4, C2-C3; formed C3-H4
ΔE -0.01 eV

CC[C@@:1]12[CH2:2][C@@H:3]1[C@H:4]2CCl>>CC[C:1](=[CH2:2])/[CH:3]=[CH:4]\CCl
broken C1-C4, C2-C3
ΔE -0.94 eV

CC[C@@:1]12C[C@@H]1[C@H:2]2[CH2:3]Cl>>CC[C@@H:1]1C[C@@H]1/[CH:2]=[CH:3]/Cl
broken C1-C2, C3-H4; formed C1-H4
ΔE -0.66 eV

CC(F)C/[CH:1]=C\[SH:2]>>CC(F)C[CH2:1]C=[S:2]
broken S2-H3; formed C1-H3
ΔE -0.04 eV

CC(F)C/[CH:1]=[CH:2]\[SH:3]>>C[C@H](F)C[C@H:1]1[CH2:2][S:3]1
broken S3-H4; formed C1-S3, C2-H4
ΔE -0.12 eV

C[CH:1](F)[CH2:2]/C=C\[SH:3]>>C(C=[S:3])=[CH2:2].C[CH2:1]F
broken C1-C2, S3-H4; formed C1-H4
ΔE +0.99 eV

Br[C:1][C:2]1=[CH:3][CH2:4]1>>Br[C:1]([C:2]#[CH:3])=[CH2:4]
broken C2-C4, C3-C4; formed C1-C4
ΔE -3.01 eV

Br[C:1]C1=C[CH2:2]1>>Br[C@H:1]1C2=C[C@@H:2]21
broken C2-H3; formed C1-C2, C1-H3
ΔE -1.18 eV

Br[C:1]C1=[CH:2][CH2:3]1>>Br[C:1]1=C2[CH2:2][CH:3]21
broken C3-H4; formed C1-C3, C2-H4
ΔE -1.12 eV